Easiest reactions found, calculated (gas phase, no zero-point energy; ±3 kJ/mol)

reactant: C=C1SN(N)CC(O)C1=C
product: C=C(C(C)=S)C(O)CN=N
reaction energy: 0 kJ/mol
barrier: 131 kJ/mol

reactant: C=C1SN(N)CC(O)C1=C
product: C=C(C(C)=S)C(O)/C=N/N
reaction energy: -33 kJ/mol
barrier: 200 kJ/mol

reactant: C=C1SN(N)CC(O)C1=C
product: C=C=C(C)SN(N)CC=O
reaction energy: 100 kJ/mol
barrier: 238 kJ/mol

reactant: C=C1SN(N)CC(O)C1=C
product: C=C1SN(N)C[C@@H]2O[C@]12C
reaction energy: 25 kJ/mol
barrier: 308 kJ/mol

reactant: C=C1SN(N)CC(O)C1=C
product: C=C(C=O)C(=C)SN(C)N
reaction energy: 47 kJ/mol
barrier: 399 kJ/mol